Lowest calculated barriers found (gas phase, electronic energies; from a machine-learned potential, ±0.7 kcal/mol)

**O=C/C(Cl)=C(/F)C(F)=C=S**
- O=C=C(Cl)/C(F)=C(/F)C=S: energy change -4.8 kcal/mol, barrier 18.4 kcal/mol